Lowest calculated barriers found (gas phase, no zero-point energy; relative to separate molecules; products apart, ions in contact; closed-shell steps only; from a machine-learned potential)

**CC(=O)/C=C/c1ccc(C)cc1.S**
  CC(=O)CC(S)c1ccc(C)cc1   barrier 44 ± 1 kcal/mol   energy change -16 ± 1 kcal/mol
  CC(=O)C(S)Cc1ccc(C)cc1   barrier 52 ± 1 kcal/mol   energy change -17 ± 1 kcal/mol
  CC(=O)/C=C/[C@H]1C=CC(C)=C[C@@H]1S   barrier 64 ± 1 kcal/mol   energy change 18 ± 1 kcal/mol


**BCC(=O)[SiH2]C**
  B/C=C(\O)[SiH2]C   barrier 42 ± 1 kcal/mol   energy change -4 ± 1 kcal/mol
  B=C.C[SiH2]C=O   barrier 45 ± 1 kcal/mol   energy change 45 ± 1 kcal/mol
  BC[SiH2]C(C)=O   barrier 47 ± 1 kcal/mol   energy change -3 ± 1 kcal/mol
  B[SiH](C)C(C)=O   barrier 51 ± 1 kcal/mol   energy change 7 ± 1 kcal/mol


**N#CC(O)CBr**
  Br.CC(=O)C#N   barrier 63 ± 1 kcal/mol   energy change 8 ± 1 kcal/mol
  N#CC(Br)CO   barrier 65 ± 1 kcal/mol   energy change 1 ± 1 kcal/mol
  Br.C=C(O)C#N   barrier 65 ± 1 kcal/mol   energy change 16 ± 1 kcal/mol
  O=CCBr.[C-]#[NH+]   barrier 67 ± 1 kcal/mol   energy change 33 ± 1 kcal/mol
  Br.N#CC1CO1   barrier 71 ± 1 kcal/mol   energy change 33 ± 1 kcal/mol
  N#C/C=C\Br.O   barrier 75 ± 1 kcal/mol   energy change 12 ± 1 kcal/mol
  N#C/C=C/Br.O   barrier 75 ± 1 kcal/mol   energy change 12 ± 1 kcal/mol
  CBr.N#CC=O   barrier 100 ± 1 kcal/mol   energy change 21 ± 1 kcal/mol


**C=CC(C=[N+](C)C)C(C)(C)C**
  C.C=CC(C=[N+](C)C)=C(C)C   barrier 77 ± 1 kcal/mol   energy change 11 ± 1 kcal/mol
  C=CC(C)(C)C(C)C=[N+](C)C   barrier 129 ± 1 kcal/mol   energy change 0 ± 1 kcal/mol


**NC(/C=C/P)=C(/O)Cl**
  N/C(=C/CP)C(=O)Cl   barrier 26 ± 1 kcal/mol   energy change -15 ± 1 kcal/mol
  NC1=C[C@H](P)[C@@]1(O)Cl   barrier 44 ± 1 kcal/mol   energy change 4 ± 1 kcal/mol
  Cl.NC(=C=O)/C=C/P   barrier 51 ± 1 kcal/mol   energy change 17 ± 1 kcal/mol
  N/C(=C\C=P)C(O)Cl   barrier 66 ± 1 kcal/mol   energy change -6 ± 1 kcal/mol


**C=[N+](C)[O-].CC(=O)/C=C/c1ccco1**
  CC(=O)[C@H]1CN(C)O[C@@H]1c1ccco1   barrier 13 ± 1 kcal/mol   energy change -24 ± 1 kcal/mol
  CC(=O)/C=C/[C@]12CN(C)O[C@H]1C=CO2   barrier 23 ± 1 kcal/mol   energy change -12 ± 1 kcal/mol


**N#C/C=C\C(=O)C[N+](=O)[O-]**
  C=[N+]([O-])OC(C#N)C=C=O   barrier 49 ± 1 kcal/mol   energy change 27 ± 1 kcal/mol
  N#C/C=C\C(=O)/C=[N+](\[O-])O   barrier 60 ± 1 kcal/mol   energy change 9 ± 1 kcal/mol
  O=C1C=CC#[N+]C1.O=N[O-]   barrier 76 ± 2 kcal/mol   energy change 59 ± 2 kcal/mol


**C=CC(=O)CCC(=O)O.C=CO**
  C=CC(O)(CC=O)CCC(=O)O   barrier 20 ± 1 kcal/mol   energy change -18 ± 1 kcal/mol
  O=CCCCC(=O)CCC(=O)O   barrier 22 ± 1 kcal/mol   energy change -32 ± 1 kcal/mol
  O=C(O)CCC1=CCCC(O)O1   barrier 24 ± 1 kcal/mol   energy change -32 ± 1 kcal/mol
  CC(CC=O)C(=O)CCC(=O)O   barrier 26 ± 1 kcal/mol   energy change -33 ± 1 kcal/mol
  C=COC/C=C(\O)CCC(=O)O   barrier 27 ± 1 kcal/mol   energy change -5 ± 1 kcal/mol
  O=C(O)CC/C(O)=C/C/C=C/O   barrier 36 ± 1 kcal/mol   energy change -13 ± 1 kcal/mol


**C=CC(=O)CCl.C=CC=C**
  C=CC1CCC=C(CCl)O1   barrier 21 ± 1 kcal/mol   energy change -27 ± 1 kcal/mol
  C=CC1CC=C(CCl)OC1   barrier 26 ± 1 kcal/mol   energy change -26 ± 1 kcal/mol
  C=C=CCC(C)C(=O)CCl   barrier 44 ± 1 kcal/mol   energy change -12 ± 1 kcal/mol
  C=C=C(CCl)OCCC=C   barrier 55 ± 1 kcal/mol   energy change 11 ± 1 kcal/mol


**C=CC(C)=O.O=COO**
  CC(=O)C1CO1.O=CO   barrier 19 ± 1 kcal/mol   energy change -47 ± 1 kcal/mol
  CC1=CCOC(OO)O1   barrier 31 ± 1 kcal/mol   energy change -1 ± 1 kcal/mol
  CC(=O)C(C)OOC=O   barrier 45 ± 1 kcal/mol   energy change -17 ± 1 kcal/mol


**CC(C)C(F)P.CPF**
  CC(C)C(P)P(C)F.F   barrier 70 ± 2 kcal/mol   energy change -18 ± 1 kcal/mol


**Cc1nccn1C.NCC(O)S**
  CC1=N[C@H](S[C@H](O)CN)CN1C   barrier 36 ± 1 kcal/mol   energy change -2 ± 1 kcal/mol